Calculated start, saddle point and product (gas phase, electronic energies; machine-learned potential, ±2 kJ/mol)

OB(O)N1C=CC=CC1 → C=C/C=C\C=N\B(O)O (ring opening)

Reactant (Å):
C 1.50 -0.78 -1.06
C 0.55 -1.23 -1.90
C -0.83 -1.23 -1.47
C -1.18 -0.50 -0.39
N -0.23 0.14 0.39
C 1.12 -0.44 0.35
B -0.57 1.20 1.27
O -1.87 1.63 1.28
O 0.43 1.73 2.05
H 2.54 -0.70 -1.37
H 0.80 -1.52 -2.91
H -1.60 -1.72 -2.05
H -2.21 -0.33 -0.11
H 1.15 -1.34 0.97
H 1.81 0.28 0.79
H -2.06 2.33 1.91
H 0.17 2.48 2.59

Transition state (Å), 171 kJ/mol above it:
C 1.68 -0.85 -1.06
C 0.61 -1.36 -1.82
C -0.70 -1.28 -1.39
C -1.11 -0.33 -0.40
N -0.39 0.14 0.57
C 1.53 -0.78 0.31
B -0.78 1.28 1.36
O -2.12 1.48 1.62
O 0.23 2.06 1.86
H 2.52 -0.38 -1.55
H 0.79 -1.69 -2.84
H -1.48 -1.63 -2.05
H -2.09 0.11 -0.60
H 0.98 -1.56 0.80
H 2.21 -0.21 0.92
H -2.31 2.22 2.20
H -0.06 2.79 2.41

Product (Å), at 123 kJ/mol:
C 1.96 -0.94 -1.14
C 0.70 -1.30 -1.79
C -0.57 -0.90 -1.56
C -1.10 0.04 -0.58
N -0.67 0.19 0.61
C 2.18 -0.67 0.15
B -1.25 1.10 1.57
O -2.55 0.91 1.94
O -0.42 2.05 2.09
H 2.81 -0.96 -1.81
H 0.83 -1.93 -2.66
H -1.32 -1.24 -2.28
H -1.94 0.64 -0.96
H 1.38 -0.68 0.88
H 3.18 -0.43 0.48
H -2.86 1.48 2.65
H -0.82 2.62 2.75

Changing bonds at start, saddle and product (Å; atoms numbered as listed): N5–C6 1.46, 2.15, 3.01


FN1C=CC=CC1 → F.c1ccncc1 (loss of hydrogen fluoride)

Reactant (Å):
C -0.04 -0.78 1.03
C -1.21 -0.28 0.61
C -1.21 0.71 -0.45
C -0.10 0.95 -1.18
N 1.14 0.36 -0.86
C 1.23 -0.19 0.49
F 1.24 -0.78 -1.77
H 0.02 -1.55 1.78
H -2.15 -0.64 1.00
H -2.13 1.22 -0.71
H -0.09 1.58 -2.06
H 1.54 0.65 1.11
H 2.05 -0.91 0.48

Transition state (Å), 98 kJ/mol above it:
C -0.05 -0.55 1.15
C -1.25 -0.26 0.60
C -1.27 0.55 -0.56
C -0.10 0.99 -1.14
N 1.12 0.73 -0.63
C 1.18 -0.08 0.52
F 1.55 -0.90 -1.68
H 0.04 -1.18 2.03
H -2.18 -0.62 1.04
H -2.21 0.85 -0.99
H -0.11 1.59 -2.03
H 1.97 0.23 1.19
H 1.59 -1.00 -0.04

Product (Å), at -332 kJ/mol:
C -0.21 -0.24 1.52
C -1.45 -0.03 0.93
C -1.51 0.21 -0.44
C -0.32 0.24 -1.16
N 0.87 0.04 -0.60
C 0.92 -0.20 0.71
F 3.05 0.22 -2.04
H -0.12 -0.44 2.57
H -2.36 -0.06 1.52
H -2.45 0.38 -0.94
H -0.32 0.43 -2.22
H 1.90 -0.35 1.13
H 2.26 0.15 -1.51

Bond lengths, start to saddle to product (Å; atoms in order): N5–F7 1.47, 1.99, 2.62; C6–H13 1.09, 1.16, 2.62; F7–H13 2.39, 1.64, 0.95


O=C1NN=C1Cl → N=NC(Cl)=C=O (ring opening)

Reactant (Å):
O -1.74 0.16 1.00
C -0.68 -0.02 0.52
N 0.10 -1.19 0.21
N 1.07 -0.31 -0.51
C 0.46 0.76 -0.14
Cl 0.89 2.37 -0.33
H -0.34 -1.85 -0.42

Transition state (Å), 95 kJ/mol above it:
O -1.93 0.40 0.95
C -0.85 0.30 0.56
N 0.24 -1.30 0.12
N 0.88 -0.38 -0.55
C 0.30 0.75 -0.14
Cl 0.91 2.33 -0.20
H 0.21 -2.18 -0.40

Product (Å), at 44 kJ/mol:
O -2.00 0.59 1.22
C -1.00 0.66 0.65
N 0.17 -1.52 -0.18
N 0.79 -0.46 -0.45
C 0.16 0.70 -0.01
Cl 0.89 2.22 -0.33
H 0.75 -2.28 -0.55

Bond lengths, start to saddle to product (Å; atoms in order): C2–N3 1.44, 1.99, 2.61